Loss of water: 5 computed examples (electronic energies, gas phase; products apart; closed-shell steps only; from a machine-learned potential, ±0.5 kcal/mol)

barrier, reaction energy in kcal/mol
C=CCCCC(O)CC → C=CCC/C=C/CC.O: 71, 13
CC/C=N\C(=O)O → C/C=C/N=C=O.O: 56, 15
CO/C(NN)=C(\N)NO → CO/C(=N\N)C(=N)N.O: 17, -53
C/C(N)=C(/O)C(Br)CCC#N → CC(N)=C=C(Br)CCC#N.O: 80, 28
CBOC(C)CO → C=C(C)OBC.O: 77, 10